Calculated reaction energies (gas phase, no zero-point energy; relative to the pair in contact; products in contact; from a machine-learned potential, ±0.5 kcal/mol)

C[O:4][CH2:2][C:1]#[C:3][O-].[FH:5] → C[O:4][C:3](=O)[CH:1]=[CH2:2].[F-:5] (exchange): broken C2–O4, H6–F5; formed C1–H6, C3–O4; ΔE -8.9 kcal/mol

CO[CH2:2][C:1]#C[O-].[FH:3] → CO[CH2:2][F:3].[O-]C#[CH:1] (exchange): broken C1–C2, H4–F3; formed C1–H4, C2–F3; ΔE 18.8 kcal/mol